Computed reactant, transition state and product (gas phase, electronic energies; ±6 kJ/mol)

C[C@]12C[C@@H](SCF)P1C2 → C=C1CPC(SCF)C1

Start (Å)
C -1.15 1.18 2.21
C -0.85 0.34 1.01
C 0.44 0.49 0.22
C -0.14 0.14 -1.18
S 0.38 -1.39 -1.97
C 2.04 -0.93 -2.45
F 2.92 -0.90 -1.38
P -1.92 0.10 -0.54
C -1.41 -1.02 0.85
H -0.51 0.90 3.05
H -0.99 2.24 2.01
H -2.19 1.06 2.53
H 0.79 1.52 0.22
H 1.25 -0.16 0.55
H -0.02 0.95 -1.89
H 2.39 -1.68 -3.16
H 2.04 0.06 -2.90
H -2.25 -1.26 1.49
H -0.75 -1.85 0.63

Saddle point (Å), 226 kJ/mol above the start
C -1.03 1.24 1.81
C -0.47 -0.03 1.50
C 0.61 -0.02 0.46
C -0.16 0.20 -0.89
S 0.32 -0.98 -2.17
C 2.06 -0.61 -2.35
F 2.85 -1.14 -1.34
P -2.00 -0.10 -0.60
C -1.57 -0.93 1.06
H -0.36 2.10 1.89
H -1.68 1.31 0.72
H -1.85 1.26 2.53
H 1.35 0.76 0.63
H 1.13 -0.98 0.42
H -0.03 1.20 -1.29
H 2.38 -1.05 -3.29
H 2.21 0.47 -2.36
H -2.43 -0.93 1.73
H -1.26 -1.96 0.84

Product (Å), -28 kJ/mol from the start
C -0.40 0.84 2.50
C -0.54 0.04 1.45
C 0.50 -0.19 0.39
C -0.20 0.04 -0.96
S 0.47 -0.94 -2.33
C 2.07 -0.18 -2.51
F 2.95 -0.53 -1.50
P -2.02 -0.43 -0.74
C -1.79 -0.70 1.09
H 0.52 1.38 2.68
H -2.47 0.91 -0.63
H -1.21 0.98 3.22
H 1.37 0.46 0.51
H 0.84 -1.22 0.43
H -0.15 1.09 -1.25
H 2.48 -0.51 -3.45
H 1.98 0.91 -2.49
H -2.67 -0.38 1.65
H -1.66 -1.78 1.24

Bond lengths, start to saddle to product (Å; atoms in order): C1–H11 1.09, 1.27, 3.76; C2–P8 1.90, 2.60, 2.68; P8–H11 3.46, 1.96, 1.41